[R]C(C)(OC)OC (loss of methanol): calculated barriers for 18 substituents R (electronic energies, gas phase; products apart; closed-shell steps only; lowest routes found; from a machine-learned potential, ±0.5 kcal/mol)

R = trimethylsilyl: COC(C)(OC)[Si](C)(C)C → C=C(OC)[Si](C)(C)C.CO

R,barrier relative to R = H / kcal/mol,reaction energy / kcal/mol
propargyl,-0.5,21.5
cyano,0.6,19.8
tert-butyl,-8.0,15.9
carbamoyl,0.2,19.5
methoxymethyl,-1.3,20.1
amino,-13.3,21.0
dimethylamino,-19.1,20.0
acetoxy,5.4,25.4
trimethylsilyl,-9.4,14.7
H,0.0,21.8
methylsulfonyl,2.8,24.2
aminomethyl,-1.5,19.4
methylthio,-4.9,21.2
dimethylphosphino,-7.9,16.6
mercapto,-0.2,22.1
bromo,13.8,29.0
fluoromethyl,0.2,21.5
isopropyl,-6.2,16.9
(R = H: 67.0 kcal/mol)